Loss of hydrogen bromide: 6 computed examples (electronic energies, gas phase; closed-shell steps only; from a machine-learned potential, ±3 kJ/mol)

barrier in kJ/mol
CC#CSC=C(Br)Br → Br.CC#CSC#CBr: 317
CCC1=CC(N)(Br)CC1 → Br.C/C=C1/C=C(N)CC1: 81
CO[C@H](Br)[C@@H](C)C(=O)F → Br.CO/C=C(/C)C(=O)F: 170
C=NC(C)(C=N)C(=C)Br → Br.C#CC(C)(C=N)N=C: 281
CCC1=CC(N)(Br)CC1 → Br.CCC1=CC(N)=CC1: 305
C=CC1=C(C)C(C)(Br)C1 → Br.C=CC1=CC(C)=C1C: 234